Calculated reactions (electronic energies, gas phase; machine-learned potential, ±0.6 kcal/mol)

CCC(C)COC#N

| product | barrier (kcal/mol) | kind |
|---|---|---|
| C=C(C)CC.N=C=O | 36 | loss of isocyanic acid |
| C=C(C)CC.N#CO | 55 |  |
| C[C@@H]1COC(=N)[C@H]1C | 82 |  |
| CCC1COC(=N)C1 | 83 |  |
| CCC1(C)COC1=N | 85 |  |